Calculated barriers (gas phase, electronic energies; relative to separate molecules; closed-shell steps only)

C[C@H]1N[SiH2][C@@H]1O

| product | barrier (kJ/mol) |
|---|---|
| C[C@@H](N)[C@H]1O[SiH2]1 | 164 ± 2 |
| C/C=C/O.N=[SiH2] | 229 ± 2 |
| CC(C=O)[NH+]=[SiH-].[H][H] | 239 ± 2 |
| CCN[SiH2]C=O | 346 ± 2 |

---

CCC1C=CC1=C=S

| product | barrier (kJ/mol) |
|---|---|
| CC/C=C/C=C=C=S | 125 ± 3 |
| C/C=C/C=C\C#CS | 167 ± 2 |
| C=C.S=C=C1C=CC1 | 269 ± 3 |
| C1=C[C@]23S[C@H]2CC[C@H]13 | 291 ± 2 |
| CCC1=CC=C1C=S | 313 ± 2 |
| CCC(=S)C1=CC=C1 | 365 ± 9 |

---

C/C=C(\S)CCl.OC(O)=CCP

| product | barrier (kJ/mol) |
|---|---|
| C[C@H]([C@@H](S)CCl)[C@@H](CP)C(=O)O | 88 ± 4 |
| C[C@H]([C@@H](CP)C(=O)O)[C@H](S)CCl | 109 ± 4 |
| C[C@H](C(=S)CCl)[C@H](CP)C(O)O | 136 ± 4 |
| C[C@H](C(=S)CCl)[C@@H](CP)C(O)O | 167 ± 4 |
| C[C@H]([C@@H](S)CCl)C(O)(O)/C=C/P | 172 ± 4 |
| C=C[C@](S)(CCl)[C@H](CP)C(O)O | 190 ± 4 |

---

F[C@H]1O[C@H](Cl)S1.OCN=C=NO

| product | barrier (kJ/mol) |
|---|---|
| OC/N=C1\S[C@@H](F)O[C@H](Cl)N1O | 178 ± 4 |

---

CCN(CN)/N=C/[SiH3]

| product | barrier (kJ/mol) |
|---|---|
| C=N.CC/N=[NH+]\[CH-][SiH3] | 182 ± 2 |
| C=C.NC/N=N/C[SiH3] | 235 ± 2 |
| C=N.CCN/N=C/[SiH3] | 277 ± 2 |
| CCN1CNC([SiH3])N1 | 280 ± 2 |
| C=C.NCN/N=C/[SiH3] | 318 ± 2 |

---

C=C(Br)CSP.CC1C=C(F)N1

| product | barrier (kJ/mol) |
|---|---|
| C[C@H]1N=C(F)[C@H]1C[C@H](Br)CSP | 146 ± 4 |
| C[C@H]1N=C(F)[C@H]1[C@](C)(Br)CSP | 148 ± 4 |

---

NOC1(O)CNCS1

| product | barrier (kJ/mol) |
|---|---|
| NOC(=O)CNCS | 157 ± 2 |
| C=NCC(O)(S)ON | 194 ± 2 |
| NO.O=C1CNCS1 | 198 ± 2 |
| NO/C(O)=C\NCS | 231 ± 3 |
| C=[NH+][CH2-].NOC(O)=S | 236 ± 2 |
| NO/C(O)=C/NCS | 257 ± 3 |
| [O-][NH2+]C1(O)CNCS1 | 267 ± 9 |

---

NC1=NC(=O)CC1(N)Cl

| product | barrier (kJ/mol) |
|---|---|
| Cl.N=C1CC(=O)N=C1N | 94 ± 3 |
| Cl.NC1=CC(=O)N=C1N | 143 ± 3 |
| N=C1NC(=O)CC1(N)Cl | 213 ± 3 |
| C=C(O)/N=C(/N)C(=N)Cl | 278 ± 3 |
| NC1=NC(O)=CC1(N)Cl | 316 ± 3 |
| N[C@]12NC(=O)C[C@@]1(Cl)N2 | 321 ± 3 |